Loss of formaldehyde, calculated barrier (gas phase, no zero-point energy; closed-shell steps only)

(barrier; kJ/mol)
N/C(CO)=N\O | C=O.N/C=N\O | 414 ± 2
COCCC#[N+]COC | C=O.C=[N+]=CCCOC | 137 ± 3
NCNC(CO)C(=O)O | C=O.NCNC=C(O)O | 193 ± 3
COC[C@@H](C)P(C)[C@@H](C)S | C=O.CC(C)P(C)C(C)S | 372 ± 3
CC([SiH3])(BS)OCO | C=O.CC(O)([SiH3])BS | 184 ± 2
O=CN(CO)[C@@H]1CC[C@H](O)C1 | C=O.O/C=N\[C@@H]1CC[C@H](O)C1 | 339 ± 3
C=C(OC(P)S)N(C)OC | C/N=C(/C)OC(P)S.C=O | 123 ± 3
COC(C(=O)CN)C(C)C | C=O.CC(C)/C=C(\O)CN | 254 ± 3
C=C(OC(P)S)N(C)OC | C/N=C(\C)OC(P)S.C=O | 120 ± 3
C=C(NOC)SCC | C=O.CCSC(C)=N | 131 ± 2
C=C(CCO)C(C)(F)Cl | C=C(C)C(C)(F)Cl.C=O | 189 ± 3
C[C@@H](CO)[C@@H](F)CF | C=O.CCC(F)CF | 394 ± 2
CC1(/C=C/Cl)CN1CO | C=O.CC1(/C=C/Cl)CN1 | 184 ± 3
C[C@@H](CO)[C@H]1CO1 | C=O.CCC1CO1 | 394 ± 1